[R]C1CN1: computed barriers for 28 substituents R (gas phase, electronic energies; closed-shell steps only; lowest routes found; from a machine-learned potential)

R = isopropyl: CC(C)C1CN1 → C/N=C/C(C)C

barrier, kcal/mol
BrC1CN1 → C/N=C/Br: 59.8 ± 0.3
CC(=O)OC1CN1 → C/N=C/OC(C)=O: 60.7 ± 0.5
ClC1CN1 → C/N=C/Cl: 60.9 ± 0.3
FC(F)(F)OC1CN1 → C/N=C/OC(F)(F)F: 61.0 ± 0.6
NCC1CN1 → C/N=C/CN: 65.2 ± 0.3
C1CC1C1CN1 → C/N=C/C1CC1: 66.1 ± 0.4
CSC1CN1 → C/N=C/SC: 66.2 ± 0.3
ClCC1CN1 → C/N=C/CCl: 66.3 ± 0.3
C#CCC1CN1 → C#CC/C=N/C: 66.3 ± 0.4
c1ccc(C2CN2)cc1 → C/N=C/c1ccccc1: 66.3 ± 0.6
Clc1ccc(C2CN2)cc1 → C/N=C/c1ccc(Cl)cc1: 66.5 ± 0.7
NC(=O)C1CN1 → C/N=C/C(N)=O: 66.7 ± 0.4
COCC1CN1 → C/N=C/COC: 66.7 ± 0.4
CC(C)(C)C1CN1 → C/N=C/C(C)(C)C: 66.7 ± 0.5
c1ccc(CC2CN2)cc1 → C/N=C/Cc1ccccc1: 66.7 ± 0.7
Fc1ccc(C2CN2)cc1 → C/N=C/c1ccc(F)cc1: 66.7 ± 0.7
CC(C)C1CN1 → C/N=C/C(C)C: 66.8 ± 0.4
CC1CN1 → C/C=N/C: 66.8 ± 0.3
CCC1CN1 → CC/C=N/C: 66.9 ± 0.3
c1cc(C2CN2)ccn1 → C/N=C/c1ccncc1: 67.0 ± 0.6
C1N[C@@H]1[C@@H]1CO1 → C/N=C/C1CO1: 67.2 ± 0.4
C1CC(C2CN2)C1 → C/N=C/C1CCC1: 67.2 ± 0.5
FC(F)(F)c1ccc(C2CN2)cc1 → C/N=C/c1ccc(C(F)(F)F)cc1: 67.2 ± 0.9
CC(=O)CC1CN1 → C/N=C/CC(C)=O: 67.3 ± 0.5
N#Cc1ccc(C2CN2)cc1 → C/N=C/c1ccc(C#N)cc1: 67.3 ± 0.8
OCCC1CN1 → C/N=C/CCO: 67.8 ± 0.4
OCC1CN1 → C/N=C/CO: 69.3 ± 0.3
O=C(O)C1CN1 → C/N=C/C(=O)O: 72.6 ± 0.4